Calculated reactions, lowest barriers found (gas phase, no zero-point energy; products apart; ±0.6 kcal/mol)

Reactant: C/N=C(/C)OCC(N)O
Product: C/N=C(/C)OCC=O.N
Barrier: 44.4 kcal/mol
Reaction energy: 14.6 kcal/mol

Reactant: C/N=C(/C)OCC(N)O
Product: C/N=C(/C)OCC=N.O
Barrier: 60.3 kcal/mol
Reaction energy: 15.6 kcal/mol

Reactant: C/N=C(/C)OCC(N)O
Product: C=NC(C)=O.CC(N)O
Barrier: 66.4 kcal/mol
Reaction energy: 5.3 kcal/mol